Addition, calculated barrier and reaction energy (gas phase, no zero-point energy; relative to separate molecules; closed-shell steps only; machine-learned potential)

barrier, reaction energy in kcal/mol
C=NCNOC.CC(Br)=C=CS → CON/C=N\CC(C)(Br)/C=C/S: 35 ± 1, -43 ± 1
CB/C=N/OC.CC/C=C(\O)S → CCC([BH-](C)/C=[NH+]/OC)C(O)=S: 3 ± 1, -20 ± 1
CCC(N)(Cl)Cl.S=C1N=CCN1 → CCC(Cl)(Cl)NC1CNC(=S)N1: 32 ± 1, -25 ± 1
C=C(Cl)C=C=O.CC1=C(S)PC1 → C=C(Cl)[C@H](C=O)[C@@]1(C)CP=C1S: 29 ± 2, -22 ± 1
ClC1C=CN1.FC1=CCN1 → FC1=NC[C@H]1[C@@H]1CN[C@@H]1Cl: 25 ± 1, -46 ± 1
CC/C=C/OCl.CONSC=O → C/C=C\C(OCl)OCSNOC: 44 ± 1, -3 ± 1